Computed barriers for different R in [R]C#C with phenol (addition) (electronic energies, gas phase; relative to separate molecules; lowest routes found; from a machine-learned potential, ±0.7 kcal/mol)

R = isopropenyl: C#CC(=C)C.Oc1ccccc1 → C=C(C)C(=C)Oc1ccccc1

| R | barrier (kcal/mol) | reaction energy (kcal/mol) |
|---|---|---|
| fluoro | 41.8 | -49.2 |
| carbamoyl | 48.4 | -34.8 |
| cyclobutyl | 50.6 | -30.2 |
| chloro | 48.3 | -36.5 |
| silyl | 52.6 | -20.2 |
| isopropenyl | 47.7 | -30.4 |
| methoxy | 39.2 | -42.5 |